Computed reactions, easiest found (gas phase, electronic energies; reactants and products apart; closed-shell steps only)

{
 "reactant": "C/C(Br)=C/CN.C1=C2OCP2S1",
 "reactions_kj_mol": [
  {
   "product": "C[C@](Br)(/C=C/N)[C@H]1SP2CO[C@H]12",
   "reaction_energy": -246,
   "barrier": 87,
   "error": 4,
   "type": "addition"
  },
  {
   "product": "C[C@](Br)(/C=C\\N)[C@H]1SP2CO[C@H]12",
   "reaction_energy": -245,
   "barrier": 101,
   "error": 4,
   "type": "addition"
  }
 ]
}

{
 "reactant": "O=C(O)C1=C(O)C1",
 "reactions_kj_mol": [
  {
   "product": "O=C1CC1=C(O)O",
   "reaction_energy": 31,
   "barrier": 83,
   "error": 1,
   "type": "[1,5] hydrogen shift"
  },
  {
   "product": "O.O=C=C1CC1=O",
   "reaction_energy": 77,
   "barrier": 135,
   "error": 1,
   "type": "loss of water"
  },
  {
   "product": "C/C(O)=C1\\OC1=O",
   "reaction_energy": 27,
   "barrier": 232,
   "error": 1
  },
  {
   "product": "CC(=C=O)C(=O)O",
   "reaction_energy": -190,
   "barrier": 244,
   "error": 2
  },
  {
   "product": "OC1=CC1=C(O)O",
   "reaction_energy": 158,
   "barrier": 263,
   "error": 1,
   "type": "[1,5] hydrogen shift"
  },
  {
   "product": "O=C(O)C1CC1=O",
   "reaction_energy": -86,
   "barrier": 287,
   "error": 1
  }
 ]
}

{
 "reactant": "CCS/N=C(\\C)S",
 "reactions_kj_mol": [
  {
   "product": "CCSNC(C)=S",
   "reaction_energy": -23,
   "barrier": 121,
   "error": 2,
   "type": "[1,3] hydrogen shift"
  },
  {
   "product": "CC(=N)S.CC=S",
   "reaction_energy": 66,
   "barrier": 265,
   "error": 2
  },
  {
   "product": "C=C.CC(S)N=S",
   "reaction_energy": 217,
   "barrier": 271,
   "error": 9,
   "type": "loss of ethylene"
  },
  {
   "product": "C/C(S)=N\\S.C=C",
   "reaction_energy": 121,
   "barrier": 279,
   "error": 2,
   "type": "loss of ethylene"
  }
 ]
}

{
 "reactant": "C=NCOC1(C)C=CCC1",
 "reactions_kj_mol": [
  {
   "product": "C=NC=O.CC1=CCCC1",
   "reaction_energy": 8,
   "barrier": 172,
   "error": 3
  },
  {
   "product": "C=NCO.CC1=CCC=C1",
   "reaction_energy": 53,
   "barrier": 252,
   "error": 3
  },
  {
   "product": "C=NC/C=C\\CCC(C)=O",
   "reaction_energy": -6,
   "barrier": 268,
   "error": 3
  },
  {
   "product": "C.C=NCOC1=CC=CC1",
   "reaction_energy": 65,
   "barrier": 314,
   "error": 3,
   "type": "loss of methane"
  },
  {
   "product": "CC12CCC=C1CNCO2",
   "reaction_energy": -83,
   "barrier": 412,
   "error": 3
  }
 ]
}

{
 "reactant": "ON1C[C@H](S)[C@H]1F",
 "reactions_kj_mol": [
  {
   "product": "[O-][NH+]1CC(S)C1F",
   "reaction_energy": 92,
   "barrier": 221,
   "error": 2,
   "type": "[1,2] hydrogen shift"
  },
  {
   "product": "ON(CF)CC=S",
   "reaction_energy": 13,
   "barrier": 331,
   "error": 2
  },
  {
   "product": "C[C@H](S)[C@@H](F)N=O",
   "reaction_energy": 9,
   "barrier": 425,
   "error": 2
  }
 ]
}

{
 "reactant": "NCSC#CN(N)P",
 "reactions_kj_mol": [
  {
   "product": "C=N.NN(P)C=C=S",
   "reaction_energy": 63,
   "barrier": 144,
   "error": 2
  },
  {
   "product": "NCC(=C=S)N(N)P",
   "reaction_energy": -44,
   "barrier": 171,
   "error": 2,
   "type": "[1,3] shift of a group"
  },
  {
   "product": "NCS/C=[C-]/[N+](N)=P",
   "reaction_energy": 71,
   "barrier": 178,
   "error": 2,
   "type": "[1,4] hydrogen shift"
  },
  {
   "product": "N.NCSC#CN=P",
   "reaction_energy": -36,
   "barrier": 202,
   "error": 2,
   "type": "loss of ammonia"
  }
 ]
}

{
 "reactant": "C=C=C(S)C=C.COB1C=C1C",
 "reactions_kj_mol": [
  {
   "product": "C=C1C(S)=CC[C@]2(C)B(OC)[C@H]12",
   "reaction_energy": -220,
   "barrier": 71,
   "error": 4,
   "type": "[4+2] cycloaddition"
  },
  {
   "product": "C#C[C@](S)(C=C)[C@@]1(C)CB1OC",
   "reaction_energy": -37,
   "barrier": 176,
   "error": 4,
   "type": "addition"
  }
 ]
}

{
 "reactant": "CCB1O[C@H](C)[C@H](O)O1",
 "reactions_kj_mol": [
  {
   "product": "CCB(O)OC(C)C=O",
   "reaction_energy": 26,
   "barrier": 209,
   "error": 3
  },
  {
   "product": "CC(O)C=O.CCB=O",
   "reaction_energy": 187,
   "barrier": 237,
   "error": 3
  }
 ]
}

{
 "reactant": "C=C(NC)/C(O)=C\\C",
 "reactions_kj_mol": [
  {
   "product": "C=C/C(O)=C(\\C)NC",
   "reaction_energy": 0,
   "barrier": 165,
   "error": 2,
   "type": "[1,5] hydrogen shift"
  },
  {
   "product": "C=C(NC)C(=O)CC",
   "reaction_energy": -61,
   "barrier": 230,
   "error": 2,
   "type": "[1,3] hydrogen shift"
  },
  {
   "product": "C/C=C(O)\\C(C)=N/C",
   "reaction_energy": -7,
   "barrier": 261,
   "error": 2,
   "type": "[1,3] hydrogen shift"
  }
 ]
}

{
 "reactant": "C=C=C(C)C(C)(CC)CC",
 "reactions_kj_mol": [
  {
   "product": "C=C.C=C/C(C)=C(\\C)CC",
   "reaction_energy": 55,
   "barrier": 223,
   "error": 2,
   "type": "loss of ethylene"
  },
  {
   "product": "CCC1(CC)CCC=C1C",
   "reaction_energy": -120,
   "barrier": 444,
   "error": 2
  },
  {
   "product": "CC[C@]1(C)C(C)=CC[C@@H]1C",
   "reaction_energy": -125,
   "barrier": 451,
   "error": 2
  }
 ]
}

{
 "reactant": "CC1=C[SiH2]P(O)N1",
 "reactions_kj_mol": [
  {
   "product": "Cc1c[siH]p[nH]1.O",
   "reaction_energy": 96,
   "barrier": 230,
   "error": 2,
   "type": "loss of water"
  },
  {
   "product": "CC1=C[SiH]2OP2N1.[H][H]",
   "reaction_energy": 61,
   "barrier": 234,
   "error": 2,
   "type": "loss of hydrogen"
  },
  {
   "product": "C[C-]1C[SiH]=P(O)=[NH+]1",
   "reaction_energy": 128,
   "barrier": 239,
   "error": 2,
   "type": "[1,2] hydrogen shift"
  },
  {
   "product": "CC1=C[SiH2]P=N1.O",
   "reaction_energy": 166,
   "barrier": 245,
   "error": 2,
   "type": "loss of water"
  },
  {
   "product": "C/C(N)=C/[SiH2]P=O",
   "reaction_energy": 109,
   "barrier": 258,
   "error": 9
  },
  {
   "product": "CC(=N)/C=[SiH]\\PO",
   "reaction_energy": 145,
   "barrier": 277,
   "error": 2
  },
  {
   "product": "CC1=NP(O)[SiH2]C1",
   "reaction_energy": 17,
   "barrier": 343,
   "error": 2
  }
 ]
}

{
 "reactant": "CC1=C=C(Cl)CCO1",
 "reactions_kj_mol": [
  {
   "product": "C=C(Cl)C#CC.C=O",
   "reaction_energy": 46,
   "barrier": 161,
   "error": 3,
   "type": "retro-[4+2] cycloaddition"
  },
  {
   "product": "C=C.CC(=O)C#CCl",
   "reaction_energy": 60,
   "barrier": 185,
   "error": 2,
   "type": "retro-[4+2] cycloaddition"
  },
  {
   "product": "CC1=C=C=CCO1.Cl",
   "reaction_energy": 197,
   "barrier": 249,
   "error": 2,
   "type": "loss of hydrogen chloride"
  }
 ]
}